Calculated reactions, lowest barriers found (gas phase, electronic energies; relative to separate molecules; ±0.7 kcal/mol)

**C1SP2OC12.C=CP(C)C**

| product | reaction energy (kcal/mol) | barrier (kcal/mol) | kind |
|---|---|---|---|
| CP(C)[C@@H]1CSC[C@@H]2OP21 | -22.3 | 33.6 |  |